Isomers by computed energy, kcal/mol (electronic energies, gas phase; best shapes found; machine-learned potential)

| isomer | energy |
|---|---|
| COOCS[O-] | 0.0 |
| CS(=O)CO[O-] | 1.0 ± 0.4 |
| C=S([O-])COO | 7.7 ± 0.4 |

| isomer | energy |
|---|---|
| O=CC/C=C\O | 0.0 |
| O=C/C=C\CO | 5.3 ± 0.3 |
| C1=CCOOC1 | 59.7 ± 0.2 |

| isomer | energy |
|---|---|
| CC/C(BN[SiH3])=[N+](/C)[S-] | 0.0 |
| C/C=C(/BN[SiH3])N(C)S | 6.5 ± 0.6 |
| CC1C(BN[SiH3])[N+]1(C)[S-] | 25.4 ± 0.6 |

| isomer | energy |
|---|---|
| C=CC(=N)OC(C)ON | 0.0 |
| C=C=C(N)OC(C)ON | 27.9 ± 0.6 |
| C=[C-][C@@]1(N)[NH2+]O[C@H](C)O1 | 62.8 ± 0.6 |